Isomers by computed energy, kcal/mol (gas phase, no zero-point energy; best shapes found; from a machine-learned potential, ±0.6 kcal/mol)

c1cc2c(s1)CNC2 < C1=C[C@@H]2CN=C[C@@H]2S1 < C=NCc1cccs1 < C=N/C=C1\C=CCS1 < C=NC1C=CC(=C)S1 < [CH2-]/[NH+]=C\c1cccs1 < C1=CC2(C=NC2)SC1 < C=C=CC(=S)CN=C < C=NCC=C=CC=S < C1=CC2CNCC=1S2
0.0, 4.1, 8.0, 17.4, 23.4, 29.9, 30.2, 52.9, 54.2, 86.4

---

CCC(C)C(=O)P < CCC(C)C(O)=P < CC[C@@H](C)[C@@H]1OP1 < CC/C(C)=C(\O)P
0.0, 6.1, 7.2, 9.1